Computed reactions and their energies (gas phase, no zero-point energy; relative to the pair in contact; products in contact; from a machine-learned potential, ±3 kJ/mol)

Reactions of COCOCC#N.O=[N+]=O
- C=[O+]COCC#N.O=[NH+][O-]: ΔE = -80 kJ/mol
- COC/[O+]=C/C#N.O=NO: ΔE = -31 kJ/mol

---

Reactions of COCOCc1ccc(Cl)cc1.O=[N+]=O
- COCOC[C@]12C=C[C@](Cl)(C=C1)O[N+]2=O: ΔE = 34 kJ/mol
- COCOC[C@]12C=C[C@](Cl)(C=C1)[N+](=O)O2: ΔE = 38 kJ/mol

---

Reactions of COCOC.O=[N+]=O
- C=[O+]COC.O=[NH+][O-]: ΔE = -41 kJ/mol
- C[O+](C)CO[N+](=O)[O-]: ΔE = -13 kJ/mol
- C=[O+]C.CO[N+](=O)[O-]: ΔE = -11 kJ/mol

---

Reactions of COCOCN(C)C.O=[N+]=O
- C=O.C=[N+](C)C.CO[N+](=O)[O-]: ΔE = -130 kJ/mol